Easiest reactions found, calculated (gas phase, no zero-point energy; products apart; ±0.6 kcal/mol)

reaction, barrier, reaction energy (kcal/mol)
C[C@@](S)(C=O)[C@@H](O)CO>>C[C@@]1([C@@H](O)CO)S[C@@H]1O,36.6,+4.6
C[C@@](S)(C=O)[C@@H](O)CO>>C[C@]1(S)[C@H](CO)O[C@@H]1O,54.6,+11.6
C[C@@](S)(C=O)[C@@H](O)CO>>C/C(S)=C/O.O/C=C/O,59.9,+31.2
C[C@@](S)(C=O)[C@@H](O)CO>>CC(=S)C(O)CO.[C-]#[O+].[H][H],68.5,+29.5
C[C@@](S)(C=O)[C@@H](O)CO>>CC(S)(C=O)/C=C/O.O,78.4,+13.3